Addition, calculated barrier and reaction energy (gas phase, electronic energies; relative to separate molecules; closed-shell steps only; from a machine-learned potential)

barrier, reaction energy in kJ/mol
C/C(O)=C/ON.OC1=C(F)NN1F>>CC(=O)[C@H](ON)[C@]1(F)NN(F)[C@H]1O  108 ± 4  -230 ± 4
C=CC(=S)C=C.CN(O)C(P)Br>>C=C/C(S)=C/CON(C)C(P)Br  101 ± 4  -43 ± 4
C#C/N=C(\C)F.SCC1BO1>>C[C@H](F)N=C=CB1O[C@@H]1CS  116 ± 3  -198 ± 3
C/C=C/SCO.C=C(C)N1NO1>>C=C(CC(CC)SCO)N1NO1  153 ± 4  -93 ± 4
C=CC1=CCN1.O=C=CC=S>>C=CC1=[NH+]CC1C(=O)/C=C/[S-]  3 ± 3  -36 ± 3
C=C=NSC.CC(=N)CPN>>CS/N=C/CN/C(C)=C\PN  189 ± 3  -98 ± 3
C/N=C(\C)N.C=CC1=NON1C>>C=N[C@](C)(N)[C@H](C)C1=NON1C  129 ± 4  -65 ± 4
O=C(Cl)c1nnco1.O=C1CC=CP1>>O=C1C=C[C@H]([C@](O)(Cl)c2nnco2)P1  137 ± 4  -75 ± 4
C#C/C(F)=C\C.S[C@]1(Br)C[C@@H]1Cl>>C#C[C@@H](F)[C@@H](C)S[C@]1(Br)C[C@@H]1Cl  247 ± 4  -88 ± 4
Fn1cccc1.O=NC(O)F>>O=N[C@H](F)O[C@H]1C=CCN1F  180 ± 9  +4 ± 3
C=C(O)/N=C/Cl.OCOCNO>>C/C(O)=N\[C@H](Cl)[C@H](O)OCNO  213 ± 9  -160 ± 4
CC(P)=C=O.OC1=NCCC1>>C=C(P)C(=O)C1(O)CCCN1  202 ± 3  -37 ± 3
CP1CCC1=O.O=C(Cl)/N=C/Cl>>CP1CC=C1OC(Cl)NC(=O)Cl  112 ± 4  -62 ± 4
C#C/C(S)=C\O.CC(=S)OC#N>>C#CC(S)(C=O)C(=N)OC(C)=S  123 ± 4  -90 ± 4
CO/C=C\N=S.NC1=C(Cl)SN1>>CO/C=C\NSNC1=C(Cl)SN1  156 ± 9  -85 ± 9